Easiest reactions found, calculated (gas phase, no zero-point energy; relative to separate molecules; from a machine-learned potential)

C=C(C)SO.CC1=CSNN1
1. CC1=NNSC1C(C)(C)SO; ΔE -1.45 ± 0.03 eV, activation energy 1.21 ± 0.04 eV  (addition)
2. CC1=NNS[C@H]1C[C@@H](C)SO; ΔE -1.49 ± 0.03 eV, activation energy 1.53 ± 0.03 eV  (addition)
3. CC1=NNS[C@H]1C[C@H](C)SO; ΔE -1.59 ± 0.03 eV, activation energy 1.66 ± 0.03 eV  (addition)
4. CC1=CSN(C(C)(C)SO)N1; ΔE -0.95 ± 0.03 eV, activation energy 2.80 ± 0.09 eV  (addition)